Computed reactions and their energies (gas phase, electronic energies; reactants and products apart; machine-learned potential)

Reactions of COC(Cl)/C(C)=C/N

| product | reaction energy (eV) |
|---|---|
| CO/C=C(/C)C(N)Cl | +0.11 ± 0.02 |
| C/C(C=O)=C\N.CCl | -0.01 ± 0.02 |

Reactions of CCC1=C(C)CC1F

| product | reaction energy (eV) |
|---|---|
| C=C(C)/C(=C/F)CC | -0.18 ± 0.02 |
| CC=C=C(C)CCF | +0.41 ± 0.03 |

Reactions of O=C(S)CCO.OC#CC1=NC1

| product | reaction energy (eV) |
|---|---|
| O=C=C(C1=NC1)C(O)(S)CCO | -1.78 ± 0.04 |
| O=C(CCO)SC([C]O)C1=NC1 | +0.07 ± 0.04 |
| O=C(CCO)S/C(O)=C/C1=NC1 | -2.20 ± 0.04 |

Reactions of CC1=C2CC2(O)C(=O)N1

| product | reaction energy (eV) |
|---|---|
| C=C1C(C)=[NH+]C([O-])=C1O | -0.83 ± 0.09 |
| CC1=CCC(=O)C(=O)N1 | -2.32 ± 0.03 |
| CC1=C2CC2(O)C(O)=N1 | +0.54 ± 0.03 |

Reactions of O=CC(O)=C1CC1

| product | reaction energy (eV) |
|---|---|
| O=C1C(O)C12CC2 | +1.17 ± 0.01 |
| C=C1COC=C1O | -0.42 ± 0.01 |
| O/C=C(/O)C1=CC1 | +1.26 ± 0.01 |

Reactions of C=C/C=C\[SiH3].NC1=CC=NC1

| product | reaction energy (eV) |
|---|---|
| N[C@@]12CC=C[C@H]([SiH3])[C@@H]1C=NC2 | -1.26 ± 0.03 |
| C[C@@H](/C=C\[SiH3])[C@H]1C=NCC1=N | -0.76 ± 0.03 |